Calculated reaction energies (electronic energies, gas phase; reactants and products apart; closed-shell steps only; ±3 kJ/mol)

reactant: COC(=N)C(N)(N)O
product: COC(=N)C(N)=O.N
reaction energy: -24 kJ/mol

reactant: COC(=N)C(N)(N)O
product: COC(=N)C(=N)N.O
reaction energy: 29 kJ/mol

reactant: COC(=N)C(N)(N)O
product: CO[C@]1(N)N[C@]1(N)O
reaction energy: 101 kJ/mol

reactant: COC(=N)C(N)(N)O
product: COC(=N)C(=N)O.N
reaction energy: 31 kJ/mol

---

reactant: C[C@H]1C=NNC(=N)[C@]1(C)C=S
product: C[C@H]1C=NN=C(N)[C@]1(C)C=S
reaction energy: 12 kJ/mol

reactant: C[C@H]1C=NNC(=N)[C@]1(C)C=S
product: C[C@H]1[C@H]2N=NC(=N)[C@]1(C)[C@@H]2S
reaction energy: 68 kJ/mol

reactant: C[C@H]1C=NNC(=N)[C@]1(C)C=S
product: C[C@@H](/C=N\N)[C@](C)(C#N)C=S
reaction energy: 56 kJ/mol

reactant: C[C@H]1C=NNC(=N)[C@]1(C)C=S
product: CC1C=NNC(=N)C12CSC2
reaction energy: -4 kJ/mol

reactant: C[C@H]1C=NNC(=N)[C@]1(C)C=S
product: C[C@H]1[C]NNC(=N)[C@]1(C)C=S
reaction energy: 188 kJ/mol

---

reactant: CC(=O)Nc1ccccc1.O=[O+][O-]
product: CC(=O)N[C@]12C=CC=C[C@H]1OOO2
reaction energy: -94 kJ/mol

reactant: CC(=O)Nc1ccccc1.O=[O+][O-]
product: CC(=O)NC1=C[C@H]2OOO[C@H]2C=C1
reaction energy: -95 kJ/mol

reactant: CC(=O)Nc1ccccc1.O=[O+][O-]
product: CC(=O)NC1=CC=C[C@H]2OOO[C@@H]12
reaction energy: -100 kJ/mol

reactant: CC(=O)Nc1ccccc1.O=[O+][O-]
product: CC(=O)Nc1cccc(OOO)c1
reaction energy: -190 kJ/mol